Calculated relative energies of isomers, kcal/mol (gas phase, electronic energies; best shapes found; from a machine-learned potential)

C[C@@H]1CC[C@@H](N)O1 ≈ C[C@@H]1CC[C@H](N)O1 < CCC(C)OC=N < CC(O)CCC=N
0, 0, 6 ± 1, 10 ± 1

CN1CC(S)C=C1C=O < CN(C)/C(C=O)=C\C=S < C[N+]1=C(C=O)CC([S-])C1 < CN1CC(=[SH+])C/C1=C/[O-] < CN1CC(=[SH+])C/C1=C\[O-]
0, 15 ± 1, 29 ± 2, 43 ± 2, 44 ± 2